Loss of hydrogen: 12 computed examples (gas phase, no zero-point energy; products apart, ions in contact; closed-shell steps only)

(barrier, reaction energy; kcal/mol)
- COC(=O)C[SiH3] → COC(=O)C=[SiH2].[H][H]: 79.2 ± 0.4, +51.6 ± 0.4
- C/C(O)=[O+]/C[SiH3] → CC1=[O+]C[SiH2]O1.[H][H]: 24.9 ± 0.4, -15.6 ± 0.4
- C[C@@]1(O)CCCO[Si@H]1O → CC(=O)CCCO[Si-]=[OH+].[H][H]: 67.9 ± 0.6, +42.6 ± 0.6
- C/C=C\NCSC → C=C/C=N/CSC.[H][H]: 67.4 ± 0.5, +30.2 ± 0.5
- C[NH+]([BH2-]C1=NC1)N(Cl)CN → CN(BC1=NC1)N(Cl)CN.[H][H]: 53.1 ± 0.7, +7.1 ± 0.7
- CN[SiH](C)SC → CN[Si]1(C)CS1.[H][H]: 75.6 ± 0.5, +29.2 ± 0.4
- CC(C)[SiH2]C(C)CBr → C[C@@H](CBr)[Si@H]1C[C@@H]1C.[H][H]: 91.8 ± 0.6, +45.3 ± 0.6
- C1COCOCO1 → C1=COCOCO1.[H][H]: 107.2 ± 0.4, +32.5 ± 0.3
- C[OH+]C(C)(C)C → C=[O+]C(C)(C)C.[H][H]: 73.4 ± 0.3, +33.0 ± 0.2
- C/C(=N/O)C(C)F → C/C(F)=C(/C)N=O.[H][H]: 76.9 ± 0.5, +45.5 ± 0.5
- N/C(S)=C(\O)CF → NC(=S)/C(O)=C\F.[H][H]: 58.2 ± 0.5, +18.2 ± 0.5
- CC(Br)C(O)O → CC(Br)C(=O)O.[H][H]: 83.5 ± 0.4, +12.4 ± 0.4